Isomers by computed energy, kcal/mol (gas phase, electronic energies; best shapes found; ±0.5 kcal/mol)

COC1(OC)CC(C)CC1=O < COC1(OC)C=CCC1(C)O < C=C1OC(C)CC1(OC)OC < C=CCC(OC)(OC)C(C)=O ≈ C=C1OCCCC1(OC)OC < COC1(OC)C=CCOC1C < C=CCOC(C)=C(OC)OC
0, 10, 14, 17, 17, 21, 45

---

C[C@H](CC(N)=O)[C@@](O)(Br)CF < C[C@@H]1C[C@@](N)(O)O[C@]1(Br)CF < C[C@H](CC(=N)O)[C@@](O)(Br)CF
0, 8, 14